Isomers by computed energy, kcal/mol (gas phase, no zero-point energy; best shapes found; machine-learned potential, ±0.6 kcal/mol)

isomer,energy
C#CCCNN=S,0.0
C#CCC/N=N/S,0.6
C#CC/C=N/NS,2.5

isomer,energy
C=C1[C@@H]2CS[C@@H](N2)[C@H]1Cl,0.0
Cl[C@@H]1NCC2=CCS[C@H]21,1.4
C=C1[C@@H]2CS[C@H]1[C@H](Cl)N2,2.2
CC1=CSCC1/N=C/Cl,5.0
CC1=C[C@H](Cl)N[C@H]1C=S,7.2
C[C@]12[C@@H]3CS[C@H]1[C@H](Cl)N32,25.3